Easiest reactions found, calculated (gas phase, no zero-point energy; reactants and products apart; ±0.7 kcal/mol)

From CS[C@@](Cl)(CC#N)[C@@H](N)Cl

| product | barrier (kcal/mol) | reaction energy (kcal/mol) |
|---|---|---|
| CSC(Cl)(C=N)CC#N.Cl | 27.9 | 17.8 |
| CS/C(=C\C#N)C(N)Cl.Cl | 42.9 | 15.0 |
| CS/C(CC#N)=C(/N)Cl.Cl | 45.3 | 15.9 |
| CS[C@@]1(Cl)CC(=N)N[C@H]1Cl | 71.3 | -4.8 |
| CS.N#C/C=C(/Cl)C(N)Cl | 74.3 | 25.0 |


From CC(=O)OCS(=O)(=O)Cl.CO

| product | barrier (kcal/mol) | reaction energy (kcal/mol) |
|---|---|---|
| COC(C)(O)OCS(=O)(=O)Cl | 38.4 | -2.6 |
| COC(C)=O.O=S(=O)(Cl)CO | 38.8 | -5.1 |
| COS(=O)(O)(Cl)COC(C)=O | 39.7 | 29.5 |